Easiest reactions found, calculated (gas phase, no zero-point energy; reactants and products apart; closed-shell steps only)

From CC1=N[C@H]2C=N[C@]1(C)C2=O

| product | barrier (eV) | reaction energy (eV) | kind |
|---|---|---|---|
| Cc1nccnc1C.[C-]#[O+] | 0.71 ± 0.03 | -0.79 ± 0.03 | retro-[4+1] cycloaddition |
| CC#N.CC1=NC=CC1=O | 1.64 ± 0.03 | +0.49 ± 0.03 | retro-[4+2] cycloaddition |
| C#N.CC1=C(C)C(=O)C=N1 | 1.69 ± 0.03 | +0.70 ± 0.03 | retro-[4+2] cycloaddition |
| CC1=NC2=C(O)C1(C)N=C2 | 4.29 ± 0.03 | +3.85 ± 0.03 | [1,3] hydrogen shift |

From C[C@H]1CO[C@@H](OCCl)O1

| product | barrier (eV) | reaction energy (eV) | kind |
|---|---|---|---|
| CO[C@@H]1O[C@H](Cl)[C@H](C)O1 | 2.96 ± 0.03 | -0.04 ± 0.03 |  |
| C=CCOC(O)OCCl | 3.01 ± 0.03 | +0.57 ± 0.03 |  |
| CC(C)=O.O=COCCl | 3.49 ± 0.03 | -0.12 ± 0.03 | loss of acetone |
| C/C=C/OC(O)OCCl | 3.51 ± 0.03 | +0.42 ± 0.03 |  |

From CC(F)(ON)C1=CN1

| product | barrier (eV) | reaction energy (eV) | kind |
|---|---|---|---|
| CC(O)(F)C(=N)C=N | 0.87 ± 0.03 | -4.45 ± 0.02 |  |
| C/C(ON)=C1C=N/1.F | 1.86 ± 0.02 | -0.01 ± 0.02 | loss of hydrogen fluoride |
| CC(F)(ON)C1=NC1 | 3.47 ± 0.09 | -1.42 ± 0.02 | [1,3] hydrogen shift |

From C=C(OP)C(=O)N(CO)SC

| product | barrier (eV) | reaction energy (eV) | kind |
|---|---|---|---|
| C=C(OP)/C(O)=N\SC.C=O | 1.37 ± 0.03 | +1.29 ± 0.03 | loss of formaldehyde |
| C=C1OPC1(O)N(CO)SC | 2.45 ± 0.03 | +0.95 ± 0.03 |  |
| C=C(OP)C(=O)NCO.C=S | 3.03 ± 0.03 | +0.49 ± 0.03 |  |

From C/C=C(\NS)C(C)C

| product | barrier (eV) | reaction energy (eV) | kind |
|---|---|---|---|
| C=CC(=N)C(C)C.S | 2.00 ± 0.09 | +0.21 ± 0.02 | loss of hydrogen sulfide |
| CC(C)C(=N)C(C)S | 2.02 ± 0.09 | -0.71 ± 0.02 | [1,3] shift of a group |
| C=C/C(=N/S)C(C)C.[H][H] | 2.74 ± 0.03 | +1.29 ± 0.03 | loss of hydrogen |
| CC/C(=N/S)C(C)C | 2.76 ± 0.02 | -0.33 ± 0.02 | [1,3] hydrogen shift |
| C/C=C\C(C)(C)NS | 5.23 ± 0.03 | +0.21 ± 0.02 |  |

From N#CN1CC1N.N=C(N)CCO

| product | barrier (eV) | reaction energy (eV) | kind |
|---|---|---|---|
| N=C(CCO)NC(=N)N1CC1N | 1.21 ± 0.04 | -0.67 ± 0.04 | addition |

From C[C@H]1[C@@H](C)[C@H]1C[C@H](C)F

| product | barrier (eV) | reaction energy (eV) | kind |
|---|---|---|---|
| CC/C(C)=C\CC(C)F | 2.96 ± 0.09 | -0.39 ± 0.03 |  |
| CC[C@H](C)/C=C/[C@H](C)F | 3.22 ± 0.09 | -0.32 ± 0.03 |  |

From S=c1cn[nH]o1

| product | barrier (eV) | reaction energy (eV) | kind |
|---|---|---|---|
| C#[N+][NH-].O=C=S | 0.85 ± 0.02 | -0.01 ± 0.02 | retro-[3+2] cycloaddition |
| N=N/C=C1\OS1 | 1.83 ± 0.02 | +1.53 ± 0.02 | [1,5] shift of a group |
| [S-]c1c[nH+]no1 | 2.26 ± 0.02 | +0.23 ± 0.02 | [1,2] hydrogen shift |
| [S-]C1=C=[NH+]NO1 | 3.74 ± 0.02 | +2.11 ± 0.02 | [1,2] hydrogen shift |

From C[C@]12CON1C(=C=O)[C@H](F)O2

| product | barrier (eV) | reaction energy (eV) | kind |
|---|---|---|---|
| C=O.CC1=NC(=C=O)C(F)O1 | 1.02 ± 0.10 | -1.47 ± 0.04 | retro-[2+2] cycloaddition |

From C=CC(C)(O)S.FC1(Cl)NO1

| product | barrier (eV) | reaction energy (eV) | kind |
|---|---|---|---|
| C=C[C@](C)(O)SN[C@@](O)(F)Cl | 1.06 ± 0.09 | -2.75 ± 0.03 |  |

From C/C(=C/N)SC(C)ON

| product | barrier (eV) | reaction energy (eV) | kind |
|---|---|---|---|
| CC(=S)[C@H](N)[C@@H](C)ON | 2.07 ± 0.03 | +0.08 ± 0.03 | [1,3] shift of a group |
| C/C(=C/N)SC(C)[NH2+][O-] | 2.42 ± 0.09 | +0.59 ± 0.03 | [1,2] shift of a group |
| CC(=S)C=N.CCON | 2.68 ± 0.09 | +0.97 ± 0.03 |  |
| C[C@H](C=N)S[C@H](C)ON | 3.09 ± 0.03 | +0.12 ± 0.03 | [1,3] hydrogen shift |
| C=C=CN.CC(S)ON | 3.73 ± 0.03 | +1.84 ± 0.03 |  |

From C=C(C)/C(C)=C/NC=C=N

| product | barrier (eV) | reaction energy (eV) | kind |
|---|---|---|---|
| C=C(C)/C(C)=C/N=C/C=N | 2.39 ± 0.03 | -0.84 ± 0.03 | [1,3] hydrogen shift |
| C=C(C)C1(C)CN=CC1=N | 3.16 ± 0.03 | -1.37 ± 0.03 |  |
| C=N/C=C(\C)C(=C)C.[C-]#[NH+] | 3.24 ± 0.03 | +0.49 ± 0.03 |  |